Computed reactions and barriers (gas phase, no zero-point energy; products apart)

CCC(C)([CH2:1]C)[S:2][O:3][Cl:4] → CCC1(C)[CH:1](C)[S:2]1=[O:3].[ClH:4] (loss of hydrogen chloride): broken C1–H5, O3–Cl4; formed C1–S2, Cl4–H5; barrier 0.75 ± 0.09 eV, ΔE = -1.04 ± 0.03 eV

CC[C:1](CC)([CH3:2])[S:3]OCl → CC[C:1](CC)=[CH2:2].ClO[SH:3] (fragmentation): broken C1–S3, C2–H4; formed S3–H4; barrier 2.31 ± 0.03 eV, ΔE = 1.27 ± 0.03 eV